Calculated reactions, lowest barriers found (electronic energies, gas phase; products apart; closed-shell steps only; from a machine-learned potential)

From C1CC2(CC2)NCN1
1. C=NC1(CCN)CC1; barrier 61.5 ± 0.6 kcal/mol   ΔE = 15.0 ± 0.6 kcal/mol
2. CCC1=NCNCC1; barrier 63.5 ± 2.1 kcal/mol   ΔE = -14.9 ± 0.6 kcal/mol
3. C=NCCC1(N)CC1; barrier 64.5 ± 0.6 kcal/mol   ΔE = 14.0 ± 0.6 kcal/mol
4. CCC1=CCNCN1; barrier 70.5 ± 0.6 kcal/mol   ΔE = -10.5 ± 0.6 kcal/mol
5. C=CC1(NCN)CC1; barrier 80.0 ± 0.6 kcal/mol   ΔE = 16.7 ± 0.6 kcal/mol
6. [CH-]1CNC[NH2+]C12CC2; barrier 82.9 ± 0.6 kcal/mol   ΔE = 73.0 ± 0.6 kcal/mol
7. C=NCNC1(C)CC1; barrier 108.9 ± 0.6 kcal/mol   ΔE = 17.9 ± 0.6 kcal/mol
From C=C[C@@H]1[C@H]([C@H](O)F)CN[C@H]1F
1. C=C[C@H]1C=NC[C@H]1[C@H](O)F.F; barrier 42.3 ± 0.8 kcal/mol   ΔE = 12.2 ± 0.8 kcal/mol
2. C=C[C@@H]1[C@H](C=O)CN[C@H]1F.F; barrier 48.0 ± 0.8 kcal/mol   ΔE = 11.8 ± 0.8 kcal/mol
3. C[C@H]1O[C@H](F)[C@@H]2CN[C@@H](F)[C@@H]21; barrier 57.6 ± 0.8 kcal/mol   ΔE = -15.1 ± 0.8 kcal/mol
4. C/C=C\[C@@H](C/N=C\F)[C@H](O)F; barrier 64.7 ± 0.8 kcal/mol   ΔE = 11.8 ± 0.8 kcal/mol
5. C=C[C@@H]1/C(=C\F)CN[C@H]1F.O; barrier 82.5 ± 0.8 kcal/mol   ΔE = 22.3 ± 0.8 kcal/mol
6. C=C[C@@H]1CCN[C@H]1F.O=CF; barrier 93.6 ± 0.8 kcal/mol   ΔE = 9.4 ± 0.8 kcal/mol
From CCC(=N)OCS
1. CCC(=[NH2+])OC[S-]; barrier 16.6 ± 0.5 kcal/mol   ΔE = 15.5 ± 0.5 kcal/mol
2. C=S.CCC(=N)O; barrier 50.8 ± 0.5 kcal/mol   ΔE = 18.8 ± 0.5 kcal/mol
3. CCC(=O)NCS; barrier 54.3 ± 0.5 kcal/mol   ΔE = -15.6 ± 0.5 kcal/mol
4. C=O.CCC(=N)S; barrier 71.8 ± 0.5 kcal/mol   ΔE = 23.4 ± 0.5 kcal/mol
5. CC=C=N.OCS; barrier 88.2 ± 0.5 kcal/mol   ΔE = 39.1 ± 0.5 kcal/mol
From C=N[C@@H](C#N)[C@@](C)(S)NS
1. C=N[C@@H](C#N)[C@@](C)([S-])[NH2+]S; barrier 34.5 ± 0.7 kcal/mol   ΔE = 23.3 ± 0.7 kcal/mol
From C=CC1(CC(C)C)CCOC1
1. C/C=C1/CCOC1.C=C(C)C; barrier 57.6 ± 0.4 kcal/mol   ΔE = 18.1 ± 0.4 kcal/mol
2. C/C=C1\CCOC1.C=C(C)C; barrier 57.8 ± 0.4 kcal/mol   ΔE = 18.1 ± 0.4 kcal/mol
3. C=CC(C=O)(CC)CC(C)C; barrier 88.2 ± 2.0 kcal/mol   ΔE = -1.8 ± 0.5 kcal/mol
4. C=C/C(=C\C(C)C)CCOC; barrier 111.5 ± 0.4 kcal/mol   ΔE = 12.9 ± 0.4 kcal/mol
From CC/C(S)=C(\C)CC(C)C
1. CCC(=S)C(C)CC(C)C; barrier 52.1 ± 0.7 kcal/mol   ΔE = -2.0 ± 0.7 kcal/mol
2. C=C(C)C(=S)CC.CCC; barrier 65.4 ± 0.7 kcal/mol   ΔE = 18.8 ± 0.7 kcal/mol
3. CC.CC(=C=S)CC(C)C; barrier 76.2 ± 0.7 kcal/mol   ΔE = 23.6 ± 0.7 kcal/mol
4. CC=C=C(C)CC(C)C.S; barrier 82.0 ± 0.7 kcal/mol   ΔE = 32.3 ± 0.7 kcal/mol